Easiest reactions found, calculated (gas phase, electronic energies; reactants and products apart; closed-shell steps only; machine-learned potential)

Start: C=NCOCC
1. C=NC.CC=O; ΔE = 7 ± 1 kcal/mol; Ea = 46 ± 1 kcal/mol
2. [CH]NCOCC; ΔE = 37 ± 1 kcal/mol; Ea = 83 ± 1 kcal/mol
3. C=NC=O.CC; ΔE = 0 ± 1 kcal/mol; Ea = 86 ± 1 kcal/mol
4. CCCNC=O; ΔE = -34 ± 1 kcal/mol; Ea = 86 ± 1 kcal/mol
5. C=NCC.C=O; ΔE = 13 ± 1 kcal/mol; Ea = 90 ± 1 kcal/mol


Start: N/N=C/Cl
1. [NH3+]/N=[C-]/Cl; ΔE = 45 ± 1 kcal/mol; Ea = 54 ± 1 kcal/mol
2. N=NCCl; ΔE = 5 ± 1 kcal/mol; Ea = 68 ± 1 kcal/mol


Start: C=NN1CCCCC1=S
1. C=NSC1=NCCCC1; ΔE = -6 ± 1 kcal/mol; Ea = 54 ± 1 kcal/mol
2. C1=C2SCNN2CCC1; ΔE = -1 ± 1 kcal/mol; Ea = 64 ± 1 kcal/mol
3. C=CCC/C(S)=N/N=C; ΔE = 16 ± 1 kcal/mol; Ea = 66 ± 1 kcal/mol
4. C#N.S=C1CCCCN1; ΔE = -19 ± 1 kcal/mol; Ea = 73 ± 1 kcal/mol


Start: C=C=C(SC)C(C)[SiH2]N
1. C=C[C-]([S+]=C)C(C)[SiH2]N; ΔE = 20 ± 1 kcal/mol; Ea = 41 ± 1 kcal/mol
2. C=S.CC#CC(C)[SiH2]N; ΔE = 25 ± 1 kcal/mol; Ea = 43 ± 1 kcal/mol
3. C=C/C(=C\C)SC.N=[SiH2]; ΔE = 40 ± 1 kcal/mol; Ea = 61 ± 2 kcal/mol
4. C=C(C)C(=S)C(C)[SiH2]N; ΔE = -19 ± 1 kcal/mol; Ea = 71 ± 1 kcal/mol


Start: CC1CCSC1.F[C@]12BS[C@H]1O2
1. CC1CC[S+]([BH-]2SC2(F)C=O)C1; ΔE = -45 ± 1 kcal/mol; Ea = 20 ± 1 kcal/mol


Start: CC(Cl)=C=N.N=C1N2CC12O
1. C/C(Cl)=C(/N)OC12CN1C2=N; ΔE = -29 ± 1 kcal/mol; Ea = 22 ± 1 kcal/mol